Isomers by computed energy, kJ/mol (gas phase, electronic energies; best shapes found; ±2 kJ/mol)

isomer,energy
C=C=CC(Cl)CC=O,0
C#C[C@@H]1OCC[C@H]1Cl,17
C#C/C=C(\Cl)CCO,31
C#C[C@H](O)[C@H](Cl)C=C,56

isomer,energy
CN[SiH2]C#N,0
N=C1CN[SiH2]1,124
CN[SiH]1C=N1,127

isomer,energy
CC(C)NC=N,0
CC(N)CC=N,35
C=CCC(N)N,52
C[C@@H]1C[C@@H](N)N1,69

isomer,energy
CC(=O)CC=C=S,0
C#CSCC(C)=O,68
C#CSC(=C)CO,137
C#CSC1(C)CO1,174
CC1=[S+][C-]=COC1,233
C#C[S+]1OC[C-]1C,330

isomer,energy
CC#CNP(C)ON,0
CC1[C]NP(ON)C1,10
CC1[C]NP(C)ON1,33

isomer,energy
CN1CC[C@H](S)[C@@H]1O,0
C[C@@H]1[C@@H](S)CCN1O,123
CCN(O)CCC=S,191